Calculated relative energies of isomers, kJ/mol (gas phase, no zero-point energy; best shapes found; machine-learned potential, ±3 kJ/mol)

NC(=S)Nc1ccc(F)cc1 < FC1=CC=C2NC(=S)NC2C1 < NC1=N[C@@H]2C=CC(F)=C[C@@H]2S1 < [NH3+]/C([S-])=N/c1ccc(F)cc1 < NC(=S)/N=C1\C=CC(F)=CC1 < N=C([S-])[NH2+]c1ccc(F)cc1 < N=C1N[C@@H]2C=CC(F)=C[C@H]2S1 < N=C([S-])/[NH+]=C1/C=CC(F)=CC1
0, 66, 105, 112, 122, 128, 140, 203